Lowest calculated barriers found (electronic energies, gas phase; reactants and products apart; from a machine-learned potential)

C=C[C@H]1CC(=S)[C@@H]1Cl

| product | barrier (kJ/mol) | reaction energy (kJ/mol) | kind |
|---|---|---|---|
| Cl/C=C1\CC=CCS1 | 128 ± 2 | -83 ± 2 | [3,3] sigmatropic shift |
| C=CC1CC(S)=C1Cl | 221 ± 2 | 8 ± 2 |  |
| C=CC1=CC(=S)C1.Cl | 258 ± 2 | 45 ± 2 | loss of hydrogen chloride |
| ClC1=C2CC1CCS2 | 350 ± 2 | 104 ± 2 |  |
| S=C1C=CC(CCl)C1 | 379 ± 3 | -118 ± 2 |  |
| C[C@@H]1C=CC(=S)[C@@H]1Cl | 387 ± 2 | -107 ± 2 |  |

C[C@]1(Cl)N[C@@]1(O)F

| product | barrier (kJ/mol) | reaction energy (kJ/mol) | kind |
|---|---|---|---|
| CC(N)(Cl)C(=O)F | 176 ± 2 | -124 ± 2 |  |
| CC1(Cl)NC1=O.F | 197 ± 2 | 46 ± 2 | loss of hydrogen fluoride |
| CC1=NC1(O)F.Cl | 207 ± 2 | 72 ± 2 | loss of hydrogen chloride |
| C[C-](Cl)/[NH+]=C(\O)F | 216 ± 9 | 143 ± 2 | ring opening |
| CC(Cl)NC(=O)F | 217 ± 2 | -175 ± 2 |  |

CC[C@H]1SCO[C@H]1O

| product | barrier (kJ/mol) | reaction energy (kJ/mol) | kind |
|---|---|---|---|
| CCC(C=O)SCO | 187 ± 2 | 28 ± 2 |  |
| C=[O+][C@@H](O)[C@H]([S-])CC | 315 ± 9 | 296 ± 9 | ring opening |
| CCCSCOC=O | 344 ± 2 | -9 ± 2 |  |

N=C(O)CC(S)=C=O

| product | barrier (kJ/mol) | reaction energy (kJ/mol) | kind |
|---|---|---|---|
| NC(=O)CC(S)=C=O | 148 ± 2 | -49 ± 2 | [1,3] hydrogen shift |
| O=C1NC(O)CC1=S | 212 ± 2 | -75 ± 2 |  |
| N=C1CC(S)C(=O)O1 | 220 ± 2 | -99 ± 2 |  |
| N=C1CC(S)=C(O)O1 | 227 ± 2 | -11 ± 2 |  |
| N=C(O)CC(=S)C=O | 251 ± 9 | -6 ± 2 | [1,3] hydrogen shift |
| O=C1N=C(O)CC1S | 254 ± 2 | -112 ± 2 |  |

CC/C=N/N=C=C=C=O

| product | barrier (kJ/mol) | reaction energy (kJ/mol) | kind |
|---|---|---|---|
| CCC#N.N#CC=C=O | 128 ± 3 | -160 ± 3 |  |
| C/C=C/NN=C=C=C=O | 287 ± 3 | 44 ± 3 | [1,3] hydrogen shift |
| O=C=C=C/N=N\C1CC1 | 328 ± 3 | 127 ± 3 |  |
| CC/N=C/N=C=C=C=O | 333 ± 3 | -79 ± 3 |  |

C/N=C(\F)C#N.N#CC1N=C1F

| product | barrier (kJ/mol) | reaction energy (kJ/mol) | kind |
|---|---|---|---|
| CN([C@H](F)C#N)[C@]1(F)N=C1C#N | 142 ± 4 | -62 ± 4 | addition |
| C/N=C(\F)C(=N)C1(F)N=C1C#N | 170 ± 4 | -70 ± 4 | addition |
| C=N[C@](F)(C#N)C(=N)[C@@H]1N=C1F | 173 ± 4 | -18 ± 4 | addition |
| CNC(F)(C#N)N1C(F)=C1C#N | 184 ± 4 | 74 ± 4 | addition |

C[Si@H]1NCO[C@H]1C#N

| product | barrier (kJ/mol) | reaction energy (kJ/mol) | kind |
|---|---|---|---|
| C[SiH]1N=C=COCN1 | 214 ± 3 | 76 ± 2 | [1,3] shift of a group |
| C[SiH](C=C=N)NC=O | 246 ± 2 | -39 ± 2 |  |
| C=N[Si@H](C)[C@@H](O)C#N | 279 ± 2 | 48 ± 2 |  |
| C=[SiH]NCOC=C=N | 296 ± 2 | 290 ± 2 |  |
| C=N[SiH](C)C(=N)C=O | 335 ± 2 | 77 ± 2 |  |

C=CN(C)PF.CC#CN(C)P

| product | barrier (kJ/mol) | reaction energy (kJ/mol) | kind |
|---|---|---|---|
| C=C=C(CCN(C)PF)N(C)P | 133 ± 4 | -94 ± 4 | addition |
| CC#CN(C)PC(C)N(C)PF | 215 ± 9 | -94 ± 4 | addition |